Ring closure (ring of 4): 6 computed examples (electronic energies, gas phase; machine-learned potential, ±0.02 eV)

reaction energy, barrier in eV
C=C(CC)C(=C)CCS | CCC1=C(CCS)CC1 | 0.25 | 1.98
CC(=C\C=N)/N=C/Cl | CC1=N[C@@H](Cl)[C@@H]1C=N | 0.27 | 1.51
C=C/C(C)=C/C(C)(C)OC | COC(C)(C)C1CC=C1C | 0.33 | 1.96
C=C(C)C=C=C=CC | CC=C=C1C=C(C)C1 | 0.14 | 1.69
C=C=C(N)/C=C(/F)[SiH3] | C=C1C(N)=CC1(F)[SiH3] | -0.44 | 0.98
C=N/C(O)=C/C(C)N | C[C@@H](N)[C@@H]1CN=C1O | 0.06 | 1.81